[1,5] shift of a group, calculated barrier and reaction energy (electronic energies, gas phase; closed-shell steps only)

(barrier, reaction energy; kcal/mol)
CC1=CN=CC1N | CC1(N)C=CN=C1 | 53.9 ± 0.5 | 0.9 ± 0.5
CC1=CC=C(N)C1Cl | CC1(Cl)C=CC(N)=C1 | 41.0 ± 2.1 | 1.0 ± 0.6
CC1=CC=C(N)C1Cl | CC1=CC(N)(Cl)C=C1 | 27.5 ± 0.6 | 3.5 ± 0.6
C=C/C(F)=N\C(O)O | O/C=N/C(F)=C\CO | 41.9 ± 0.6 | 2.3 ± 0.6
C=NC(F)/C=C1\CN1 | C=[N+]1CC([NH-])=CC1F | 35.0 ± 0.6 | -2.4 ± 0.6
COC1([SiH2]C)C=CC(C)=C1 | COC1=CC(C)=CC1[SiH2]C | 13.2 ± 0.7 | -10.3 ± 0.7
C=C(S)/C(C)=C(/N)OCCN | C/C(C(N)=O)=C(\S)CCCN | 47.6 ± 0.8 | -34.9 ± 0.8
Cc1cn(C)[nH]c1=O | C/N=C/C(C)=C1\NO1 | 75.7 ± 0.6 | 70.7 ± 0.6
O=N/C(Cl)=C1\CC1Cl | Cl/C=C1/CON=C1Cl | 26.7 ± 0.6 | -39.8 ± 0.6
S=C(Br)N=C=NC1=NC1 | N#C/N=C(/Br)SC1=NC1 | 39.8 ± 0.6 | -5.9 ± 0.6
C=C1N=C(Br)C1Cl | ClCC1=NC(Br)=C1 | 69.2 ± 2.1 | 31.5 ± 0.5
O=C1CN=C(O)C1=O | C=N/C(O)=C1/OC1=O | 57.4 ± 0.6 | 48.3 ± 0.6